Easiest reactions found, calculated (electronic energies, gas phase; reactants and products apart; closed-shell steps only)

**O=NC(=O)C#CC12CC1=C2F**
1. C=C1C(F)=C1C#CC(=O)N=O; barrier 32.9 ± 2.2 kcal/mol   ΔE -17.6 ± 2.1 kcal/mol  (ring opening)
2. O=C=C(C#CCC#CF)N=O; barrier 41.8 ± 2.1 kcal/mol   ΔE -31.8 ± 2.1 kcal/mol
3. O=NC1=C=C=C2CC2=C(F)O1; barrier 60.5 ± 2.1 kcal/mol   ΔE +16.0 ± 2.2 kcal/mol  ([1,5] shift of a group)

**C[C@@]12CC[Si@@H](N=C1C#N)S2**
1. CC1=C(C#N)N2S[SiH]2CC1; barrier 49.3 ± 2.1 kcal/mol   ΔE +28.9 ± 0.7 kcal/mol  ([1,3] shift of a group)
2. C=C1CC[SiH](N=C=C=N)S1; barrier 66.5 ± 0.7 kcal/mol   ΔE +49.1 ± 0.7 kcal/mol
3. [C]1NC[C@@]23CC[Si@@H](N=C12)S3; barrier 86.0 ± 0.7 kcal/mol   ΔE +38.1 ± 0.7 kcal/mol
4. C=C1CC[SiH](/N=C/C#N)S1; barrier 91.0 ± 2.1 kcal/mol   ΔE +10.4 ± 0.7 kcal/mol
5. C[C@@]12S[Si@H]3C[C@@H]1[C@]2(C#N)N3; barrier 95.0 ± 2.1 kcal/mol   ΔE +4.6 ± 0.7 kcal/mol
6. C[C@@]12S[Si@H]3C[C@@H]1N[C]C2=N3; barrier 95.6 ± 2.1 kcal/mol   ΔE +52.9 ± 0.7 kcal/mol
7. C[C@@]12C[C@H]3N(C1=C=N)[Si@H]3S2; barrier 96.5 ± 2.1 kcal/mol   ΔE +51.2 ± 0.8 kcal/mol

**BC(C)CCC.C/N=C/CO**
1. CCCC(C)BN(C)CCO; barrier 6.6 ± 0.8 kcal/mol   ΔE -57.5 ± 0.8 kcal/mol  (addition)
2. B[C@@H](C)C[C@@H](C)CNC.C=O; barrier 79.8 ± 0.8 kcal/mol   ΔE +5.2 ± 0.8 kcal/mol
3. B[C@@H](C)[C@H](CC)[C@H](CO)NC; barrier 89.9 ± 0.8 kcal/mol   ΔE -13.4 ± 0.8 kcal/mol  (addition)

**C/C=C(/CC)C(=S)C(C)Cl**
1. C=C/C(CC)=C(\S)C(C)Cl; barrier 27.9 ± 0.7 kcal/mol   ΔE -0.4 ± 0.7 kcal/mol  ([1,5] hydrogen shift)
2. CCC1=C(C(C)Cl)SCC1; barrier 60.4 ± 0.8 kcal/mol   ΔE -18.4 ± 0.7 kcal/mol

**C=C(F)SC(C)(O)CC**
1. CC(F)=S.CCC(C)=O; barrier 26.8 ± 0.6 kcal/mol   ΔE -0.4 ± 0.6 kcal/mol
2. C/C=C(\C)O.CC(F)=S; barrier 41.0 ± 0.7 kcal/mol   ΔE +11.2 ± 0.6 kcal/mol
3. C=C(F)S/C(C)=C/C.O; barrier 72.0 ± 0.6 kcal/mol   ΔE +14.6 ± 0.6 kcal/mol  (loss of water)

**C=C(NC)[C@@]1(O)NS[Si@H]1C**
1. C=[SiH]SN/C(O)=C(\C)NC; barrier 44.4 ± 0.7 kcal/mol   ΔE +32.0 ± 0.7 kcal/mol
2. C=C=C(O)NS[SiH](C)NC; barrier 55.5 ± 0.8 kcal/mol   ΔE -1.3 ± 0.7 kcal/mol
3. C/N=C(/C)[C@@]1(O)NS[Si@H]1C; barrier 65.9 ± 0.7 kcal/mol   ΔE +2.5 ± 0.7 kcal/mol  ([1,3] hydrogen shift)
4. C=[SiH]C(O)(NS)C(=C)NC; barrier 68.1 ± 0.7 kcal/mol   ΔE +47.6 ± 0.7 kcal/mol

**CNN1CC(F)=C1Cl**
1. C=C(F)/C(Cl)=N/NC; barrier 18.0 ± 0.6 kcal/mol   ΔE -31.8 ± 0.6 kcal/mol  (ring opening)
2. C=N.FC1CN=C1Cl; barrier 36.4 ± 0.6 kcal/mol   ΔE -13.7 ± 0.6 kcal/mol
3. CN.FC1=C(Cl)N=C1; barrier 57.5 ± 2.1 kcal/mol   ΔE +28.0 ± 0.6 kcal/mol  (loss of methylamine)

**C#CC(C)(C)C#CCCC**
1. C#CC(C)(C)C=C=C.C=C; barrier 59.2 ± 0.5 kcal/mol   ΔE +27.0 ± 0.4 kcal/mol  (loss of ethylene)